Calculated reactions (electronic energies, gas phase; reactants and products apart; closed-shell steps only)

reactant: C=C(CS)[C:2]#[CH:1].Oc1n[n:4]c([OH:3])[nH]1
product: C=C(CS)[C:2](=[CH2:1])[n:4]1nc(O)[nH]c1=[O:3]
bonds: broken O3–H5; formed C1–H5, C2–N4
barrier: 95 ± 4 kJ/mol
reaction energy: -206 ± 4 kJ/mol

reactant: C#C[C:1](CS)=[CH2:2].Oc1n[n:3]c(O)[nH:4]1
product: C#C[CH:1](CS)[CH2:2][n:3]1nc(O)[n:4]c1O
bonds: broken N4–H5; formed C1–H5, C2–N3
barrier: 212 ± 4 kJ/mol
reaction energy: -114 ± 4 kJ/mol

reactant: Oc1nnc(O)[nH:3]1.SCC(C#[CH:1])=[CH2:2]
product: Oc1nnc(O)[n:3]1[CH2:2]C(=C=[CH2:1])CS
bonds: broken N3–H4; formed C1–H4, C2–N3
barrier: 220 ± 5 kJ/mol
reaction energy: -92 ± 4 kJ/mol

reactant: CCO[C:1](=[NH:2])[CH2:3]/C(N)=[CH:4]\F
product: CCO[C:1]#[N:2].NC(=[CH2:3])[CH2:4]F
bonds: broken C1–C3, N2–H5; formed C4–H5
barrier: 212 ± 3 kJ/mol
reaction energy: 102 ± 3 kJ/mol

reactant: CCO[C:1](C/C(=C\F)[NH2:3])=[NH:2]
product: CCO[C:1]1([NH2:2])C/C(=C\F)[NH:3]1
bonds: broken N3–H4; formed C1–N3, N2–H4
barrier: 251 ± 3 kJ/mol
reaction energy: 83 ± 3 kJ/mol

reactant: CCOC(=N)C/C([NH2:1])=[CH:2]\F
product: CCOC(=N)CC(=[NH:1])[CH2:2]F
bonds: broken N1–H3; formed C2–H3
barrier: 263 ± 3 kJ/mol
reaction energy: -16 ± 3 kJ/mol

reactant: CCOC(C/[C:2](N)=[CH:3]\F)=[NH:1]
product: CCOC1=[N:1][C@@H:3](F)[C@@H:2](N)C1
bonds: broken N1–H4; formed N1–C3, C2–H4
barrier: 403 ± 3 kJ/mol
reaction energy: -69 ± 3 kJ/mol

reactant: CCO[C:1](=[NH:2])[CH2:3]/C(N)=C\F
product: CCO[C:1]#[N:2].N/C(=C/F)[CH3:3]
bonds: broken C1–C3, N2–H4; formed C3–H4
barrier: 439 ± 3 kJ/mol
reaction energy: 112 ± 3 kJ/mol

reactant: C/[CH:2]=C(\[OH:3])[SiH3:4].SCC1([OH:1])OP1
product: C[CH2:2]C(=[O:3])[SiH2:4][O:1]C1(CS)OP1.[H:6][H:7]
bonds: broken O1–H5, O3–H6, Si4–H7; formed O1–Si4, H5–C2, H6–H7
barrier: 141 ± 3 kJ/mol
reaction energy: -92 ± 3 kJ/mol

reactant: C/C=C(/[SiH3])[OH:3].O[C:1]1(CS)O[PH:2]1
product: C/C=C(/[SiH3])[O:3][PH:2]O[CH:1](O)CS
bonds: broken C1–P2, O3–H4; formed C1–H4, P2–O3
barrier: 176 ± 3 kJ/mol
reaction energy: -175 ± 3 kJ/mol

reactant: C/C=C(\O)[SiH3:3].O[C:1]1(CS)O[PH:2]1
product: C/C=C(\O)[SiH2:3][C:1](O)(CS)O[PH2:2]
bonds: broken C1–P2, Si3–H4; formed C1–Si3, P2–H4
barrier: 208 ± 3 kJ/mol
reaction energy: -125 ± 3 kJ/mol

reactant: CC(=O)C(=N)[C:1]1([Br:2])C[NH:3]1
product: CC(=O)C(=N)[C:1]1=[N:3]C1.[BrH:2]
bonds: broken C1–Br2, N3–H4; formed Br2–H4
barrier: 173 ± 3 kJ/mol
reaction energy: 107 ± 3 kJ/mol

reactant: C[C:1](C(=N)[C:3]1([Br:4])[CH2:5][NH:6]1)=[O:2]
product: C[C:1]1([Br:4])C(=N)[C:3](=[NH:6])[CH2:5][O:2]1
bonds: broken C3–Br4, C5–N6; formed C1–Br4, O2–C5
barrier: 217 ± 3 kJ/mol
reaction energy: -72 ± 3 kJ/mol

reactant: C[C:1](C(C1(Br)CN1)=[NH:3])=[O:2]
product: C[C@@:1]1([OH:2])C([C@]2(Br)CN2)=[N:3]1
bonds: broken N3–H4; formed C1–N3, O2–H4
barrier: 225 ± 9 kJ/mol
reaction energy: 129 ± 3 kJ/mol

reactant: C/C(=C/[OH:3])C(C)(N)[C:2](O)=[CH2:1]
product: CC1=C[O:3][C@:2](O)([CH3:1])[C@]1(C)N
bonds: broken O3–H4; formed C1–H4, C2–O3
barrier: 187 ± 3 kJ/mol
reaction energy: -52 ± 3 kJ/mol

reactant: C[NH:1]/C=[CH:2]/C(N)C#N
product: C/[N:1]=C/[CH2:2]C(N)C#N
bonds: broken N1–H3; formed C2–H3
barrier: 260 ± 2 kJ/mol
reaction energy: -18 ± 2 kJ/mol

reactant: C[NH:1]/C=C/C(N)C#[N:2]
product: C[N-:1]/C=C/C(N)C#[NH+:2]
bonds: broken N1–H3; formed N2–H3
barrier: 299 ± 2 kJ/mol
reaction energy: 287 ± 2 kJ/mol

reactant: CN/C=[CH:1]/C(C#N)[NH2:2]
product: CN/C=[C-:1]/C(C#N)[NH3+:2]
bonds: broken C1–H3; formed N2–H3
barrier: 299 ± 3 kJ/mol
reaction energy: 293 ± 3 kJ/mol

reactant: CN/C=[CH:1]/[CH:2](C#N)[NH2:3]
product: CNC=[CH2:1].N#C[CH:2]=[NH:3]
bonds: broken C1–C2, N3–H4; formed C1–H4
barrier: 311 ± 2 kJ/mol
reaction energy: 99 ± 2 kJ/mol

reactant: CN/[CH:1]=[CH:2]/[CH:3](N)C#[N:4]
product: CN[C:1]#[CH:2].N[CH:3]=C=[NH:4]
bonds: broken C1–H5, C2–C3; formed N4–H5
barrier: 372 ± 2 kJ/mol
reaction energy: 301 ± 2 kJ/mol

reactant: O=C1C2=[CH:2][C@H]([BH2:1])[C@@H:4](O)[N:3]12
product: O=C1C([C@H:2]2[C@@H]([CH:4]=[OH+])[BH2-:1]2)=[N:3]1
bonds: broken N3–C4; formed B1–C2
barrier: 41 ± 3 kJ/mol
reaction energy: -68 ± 3 kJ/mol

reactant: O/[CH:1]=C1\CC[CH2:2][CH2:3][S:4]1
product: O[CH2:1]C(CC[CH:2]=[CH2:3])=[S:4]
bonds: broken C2–H5, C3–S4; formed C1–H5
barrier: 259 ± 2 kJ/mol
reaction energy: 78 ± 2 kJ/mol

reactant: C(=C1\SCC[CH2:3][CH2:2]1)/[OH:1]
product: C(C(SCC[CH3:3])=[CH2:2])=[O:1]
bonds: broken O1–H4, C2–C3; formed C3–H4
barrier: 318 ± 2 kJ/mol
reaction energy: 51 ± 2 kJ/mol